Calculated barriers (gas phase, electronic energies; closed-shell steps only; machine-learned potential)

{
  "reactant": "C[C@H](CC#N)[C@@](C)(N)O",
  "reactions_ev": [
    {
      "product": "CC(=O)C(C)CC#N.N",
      "barrier": 1.65,
      "error": 0.03,
      "type": "loss of ammonia"
    },
    {
      "product": "CC(=N)C(C)CC#N.O",
      "barrier": 2.32,
      "error": 0.03,
      "type": "loss of water"
    },
    {
      "product": "CC(N)=O.CCCC#N",
      "barrier": 3.37,
      "error": 0.03
    },
    {
      "product": "C.CC(CC#N)C(N)=O",
      "barrier": 3.38,
      "error": 0.03,
      "type": "loss of methane"
    },
    {
      "product": "C[C@H](C=C=N)[C@@](C)(N)O",
      "barrier": 4.08,
      "error": 0.03
    },
    {
      "product": "CC(=N)O.CCCC#N",
      "barrier": 4.16,
      "error": 0.03
    }
  ]
}

* * *

{
  "reactant": "CSC[C@H]1NC(=O)N(C)[C@H]1C",
  "reactions_ev": [
    {
      "product": "CSC[C@H]1N=C(O)N(C)[C@H]1C",
      "barrier": 2.47,
      "error": 0.03,
      "type": "[1,3] hydrogen shift"
    },
    {
      "product": "CN[C@@H](C)[C@@H](CSC)N=C=O",
      "barrier": 3.68,
      "error": 0.03
    },
    {
      "product": "C=NC(=O)NC(CC)CSC",
      "barrier": 4.03,
      "error": 0.09
    },
    {
      "product": "C/N=C(\\C)C(CSC)NC=O",
      "barrier": 4.21,
      "error": 0.03
    }
  ]
}

* * *

{
  "reactant": "N#CN(OC=N)C(=O)F",
  "reactions_ev": [
    {
      "product": "O=CNN=C=NC(=O)F",
      "barrier": 1.56,
      "error": 0.03,
      "type": "[3,3] sigmatropic shift"
    },
    {
      "product": "N#CN1OC(F)NC1=O",
      "barrier": 1.89,
      "error": 0.03
    },
    {
      "product": "N=C=NC(=O)F.N=C=O",
      "barrier": 1.95,
      "error": 0.03,
      "type": "loss of isocyanic acid"
    }
  ]
}

* * *

{
  "reactant": "FC[C@H]1C=C(F)C[C@H]1Cl",
  "reactions_ev": [
    {
      "product": "C=C1C=C(F)CC1Cl.F",
      "barrier": 2.67,
      "error": 0.03,
      "type": "loss of hydrogen fluoride"
    },
    {
      "product": "FCC1(Cl)C=C(F)CC1",
      "barrier": 2.78,
      "error": 0.03
    },
    {
      "product": "FC[C@H]1C=C(F)[C@@H](Cl)C1",
      "barrier": 3.15,
      "error": 0.03
    },
    {
      "product": "CF.FC1=CC(Cl)C=C1",
      "barrier": 3.48,
      "error": 0.03,
      "type": "loss of fluoromethane"
    },
    {
      "product": "FC[C@@H]1[C@H](Cl)[C@@H]2[C@H](F)[C@H]12",
      "barrier": 3.57,
      "error": 0.09
    }
  ]
}